Addition: 6 computed examples (gas phase, electronic energies; relative to separate molecules; closed-shell steps only)

(reaction energy; kJ/mol)
C1=CNCCN=1.CC=C=S → CC(C#[S+])C1=CNCC[N-]1: -107 ± 9
C=NC(=O)F.CC/C(P)=N/P → CC/C(P)=[N+](/P)C/N=C(/[O-])F: 26 ± 3
CN1C=C1SN.FC1=NCNO1 → CN1[CH-]C1(SN)[NH+]1CN=C(F)O1: 54 ± 4
C=CC(=C)C=S.O[C@H]1CC[C@@H]1F → C=C/C(C)=C/S[C@H]1C[C@H](F)[C@H]1O: -107 ± 4
C=CC(=S)C=S.CCCSCF → C/C=C(/C=S)SCCCSCF: -108 ± 4
C=C(C)C1=NC1.CC1(S)NN1 → CC(CSC1(C)NN1)C1=NC1: -72 ± 3